Calculated reactions (gas phase, no zero-point energy; closed-shell steps only)

reaction, barrier (kJ/mol)
C[C@H]1N[C@@H](Br)[C@H](C)[C@@]1(C)F>>Br.CC1=CN[C@H](C)[C@]1(C)F,97 ± 3
C[C@H]1N[C@@H](Br)[C@H](C)[C@@]1(C)F>>C=C1[C@@H](C)N[C@@H](Br)[C@@H]1C.F,253 ± 3
C[C@H]1N[C@@H](Br)[C@H](C)[C@@]1(C)F>>C[C@H]1[C@H](Br)N2[C@H](C)[C@]12C.F,357 ± 3
C[C@H]1N[C@@H](Br)[C@H](C)[C@@]1(C)F>>C.C[C@H]1[C@H](Br)N=C[C@]1(C)F,375 ± 9
C=N[C@H](O)[C@@H](C)C(C)C>>C=N.CC(C)C(C)C=O,188 ± 3
C=N[C@H](O)[C@@H](C)C(C)C>>C=N/C=C(/C)C(C)C.O,305 ± 3
C=N[C@H](O)[C@@H](C)C(C)C>>C=NC=O.CCC(C)C,372 ± 3
CN(O)C(S)C(C)(C)O>>C/N=C(/S)C(C)(C)O.O,276 ± 3
CN(O)C(S)C(C)(C)O>>CC(C)(O)C=S.CNO,332 ± 9
CN(O)C(S)C(C)(C)O>>C.CC(=O)C(S)N(C)O,377 ± 3